Lowest calculated barriers found (gas phase, electronic energies; reactants and products apart)

Reactions of C=C(Br)[C@]1(Br)[C@H](C)O[C@@H]1N

| product | barrier (kcal/mol) | reaction energy (kcal/mol) | kind |
|---|---|---|---|
| C/C(Br)=C(/Br)C(C)OC=N | 36 ± 1 | -11 ± 1 |  |
| C=C(Br)/C(Br)=C\C.NC=O | 42 ± 1 | -6 ± 1 | retro-[2+2] cycloaddition |
| C=C(Br)/C(Br)=C\N.CC=O | 43 ± 1 | 7 ± 1 | retro-[2+2] cycloaddition |
| C=C(Br)[C@@](Br)(C=N)[C@H](C)O | 50 ± 1 | -5 ± 1 |  |
| Br.C=C(Br)C1=C(C)OC1N | 56 ± 2 | 11 ± 1 | loss of hydrogen bromide |


Reactions of COCC(=O)N([SiH3])C1=CC1

| product | barrier (kcal/mol) | reaction energy (kcal/mol) | kind |
|---|---|---|---|
| C=C[C]N([SiH3])C(=O)COC | 35 ± 1 | 12 ± 1 | ring opening |
| CO/C=C(\N=C1CC1)O[SiH3] | 55 ± 1 | -1 ± 1 |  |
| CO/C=C(/O)N([SiH3])C1=CC1 | 71 ± 1 | 24 ± 1 | [1,3] hydrogen shift |
| COCC=O.[SiH3]N=C1C=C1 | 75 ± 1 | 38 ± 1 |  |
| COCC(=O)N=C1C=C1.[SiH4] | 78 ± 1 | 44 ± 1 |  |


Reactions of C/N=C(\Br)SC.N#CC1(N)NN1

| product | barrier (kcal/mol) | reaction energy (kcal/mol) | kind |
|---|---|---|---|
| C/N=C(\N=C(/Br)C1(N)NN1)SC | 30 ± 1 | -9 ± 1 |  |
| C/N=C(\N(C)C(=S)Br)C1(N)NN1 | 80 ± 1 | -11 ± 1 |  |


Reactions of C=CC(C)(Cl)O/C=N/C

| product | barrier (kcal/mol) | reaction energy (kcal/mol) | kind |
|---|---|---|---|
| C=CC(=C)Cl.CNC=O | 46 ± 1 | -1 ± 1 |  |
| C/C=C(/C)Cl.CN=C=O | 48 ± 1 | -13 ± 1 |  |
| C/C=C(\C)Cl.CN=C=O | 49 ± 1 | -11 ± 1 |  |
| C=C=C(C)Cl.CNC=O | 56 ± 1 | 13 ± 1 |  |